Retro-[2+2] cycloaddition, calculated (electronic energies, gas phase; products apart; closed-shell steps only; from a machine-learned potential)

(barrier, reaction energy; kcal/mol)
C=C[C@H]1C[C@](C)(N)O1 | C=CC=C.CC(N)=O | 53.8 ± 0.6 | -8.7 ± 0.6
C/C=C1\COC1(C)N | C=C=CC.CC(N)=O | 65.5 ± 0.6 | 2.2 ± 0.6
C=C1C(C)(C)NC1(C)F | C=C=C(C)C.CC(=N)F | 82.7 ± 0.6 | 19.7 ± 0.7
C=CC1OC/C1=C(/C)Cl | C=C=C(C)Cl.C=CC=O | 62.9 ± 0.7 | 15.9 ± 0.6
C=C=C(C)[C@H]1N[C@H](CC)N1C | C=C=C(C)C=N.CC/C=N\C | 51.9 ± 2.1 | 4.4 ± 0.8
C=C1SC(=O)C1(C)CC | C=C=C(C)CC.O=C=S | 61.5 ± 0.6 | 15.3 ± 0.6